Computed activation energies (gas phase, electronic energies; relative to separate molecules; closed-shell steps only)

Start: O=C(O)C1C=CCOO1

| product | barrier (kJ/mol) | kind |
|---|---|---|
| O=C/C=C\CO.O=C=O | 177 ± 2 | loss of carbon dioxide |
| O=C/C=C\C(O)C(=O)O | 187 ± 8 |  |
| C1=COOCC1.O=C=O | 203 ± 2 | loss of carbon dioxide |
| O=C/C=C\COC(=O)O | 218 ± 9 |  |
| O=C(O)[C@H]1C=C[C@H](O)O1 | 243 ± 2 |  |

---

Start: CC(=S)C(F)C=O

| product | barrier (kJ/mol) | kind |
|---|---|---|
| C/C(S)=C\F.[C-]#[O+] | 134 ± 2 | loss of carbon monoxide |
| C=C1S[C@H](O)[C@H]1F | 203 ± 2 |  |
| C/C(S)=C(\F)C=O | 205 ± 2 | [1,3] hydrogen shift |
| C=C=S.O/C=C/F | 241 ± 2 |  |
| CC1=C(F)C(O)S1 | 263 ± 2 |  |
| CC1(F)C=COS1 | 285 ± 9 |  |

---

Start: CC/C=C(\C)C(F)(Br)[SiH2]C

| product | barrier (kJ/mol) | kind |
|---|---|---|
| CC/C=C(\C)[C@H](Br)[Si@H](C)F | 142 ± 3 |  |
| CC/C=C(\C)[C@H](F)[Si@@H](C)Br | 149 ± 3 |  |
| CC/C=C(\C)C(C)(F)[SiH2]Br | 167 ± 3 |  |
| CCC(F)/C(C)=C(\Br)[SiH2]C | 257 ± 3 | [1,3] shift of a group |
| CC/C=C(C)/C(Br)=[SiH]/C.F | 303 ± 3 | loss of hydrogen fluoride |
| C.C=CC(=C)C(F)(Br)[SiH2]C | 335 ± 9 | loss of methane |

---

Start: CC1=CN(C=O)S1.ClC1=NONNO1

| product | barrier (kJ/mol) | kind |
|---|---|---|
| CC1=CN(C(O)N2NON=C(Cl)O2)S1 | 143 ± 4 | addition |